Lowest calculated barriers found (gas phase, electronic energies; closed-shell steps only; machine-learned potential, ±0.7 kcal/mol)

From C=CC(/C=C/C(C)N)=C\F

| product | barrier (kcal/mol) | reaction energy (kcal/mol) | kind |
|---|---|---|---|
| C[C@H](N)/C=C/C1=CC[C@H]1F | 51 | 6 | ring closure (ring of 4) |
| C[C@H](N)/C=C/C1=CC[C@@H]1F | 52 | 5 | ring closure (ring of 4) |

From C#CC(C#CO)=C(C)C

| product | barrier (kcal/mol) | reaction energy (kcal/mol) | kind |
|---|---|---|---|
| C#CC(=C=C=O)C(C)C | 66 | -13 | [1,5] hydrogen shift |